Isomers by computed energy, kcal/mol (electronic energies, gas phase; best shapes found; ±0.8 kcal/mol)

C=COC1=CC(P(C)C)C(C)=C1 < CC#C/C=C/C(CC=O)P(C)C < CC(=C=C/C=C/P(C)C)CC=O < C=COC(C#CC)/C=C/P(C)C < C=C=C1[C@@H](CP(C)C)[C@@H]1OC=C
0.0, 16.6, 17.7, 38.4, 54.9

CC1(C)C[C@@H](N)O[C@@]1(C)N < CC(N)(O)C(C)(C)CC=N < CC1(C)CCNOC1(C)N < CC(=N)C(C)(C)CCNO
0.0, 14.7, 37.5, 50.0